Easiest reactions found, calculated (electronic energies, gas phase; products apart; closed-shell steps only)

{
 "reactant": "C=CC(Cl)OC(=O)Cc1ccc(C(F)(F)F)cc1",
 "reactions_kcal_mol": [
  {
   "product": "O=C(Cc1ccc(C(F)(F)F)cc1)OC/C=C/Cl",
   "barrier": 65.9,
   "reaction_energy": 0.6,
   "error": 1.3,
   "type": "[3,3] sigmatropic shift"
  }
 ]
}
{
 "reactant": "C=CC(OC(=O)CC#CC)P(C)C",
 "reactions_kcal_mol": [
  {
   "product": "C=C[C@H](O[C@H]1C=C=C(C)O1)P(C)C",
   "barrier": 84.5,
   "reaction_energy": 56.3,
   "error": 0.9
  }
 ]
}
{
 "reactant": "C=CC(CCl)OC(=O)Cc1ccc(C#N)cc1",
 "reactions_kcal_mol": [
  {
   "product": "N#Cc1ccc(CC(=O)OC/C=C\\CCl)cc1",
   "barrier": 47.6,
   "reaction_energy": 0.9,
   "error": 1.2,
   "type": "[3,3] sigmatropic shift"
  }
 ]
}
{
 "reactant": "C=CC(OC(C)=O)SC",
 "reactions_kcal_mol": [
  {
   "product": "CS/C=C/COC(C)=O",
   "barrier": 39.4,
   "reaction_energy": -0.6,
   "error": 0.6,
   "type": "[3,3] sigmatropic shift"
  },
  {
   "product": "C/C=C\\OC(C)=O.C=S",
   "barrier": 43.2,
   "reaction_energy": 24.6,
   "error": 0.6
  },
  {
   "product": "C/C=C/OC(C)=O.C=S",
   "barrier": 47.0,
   "reaction_energy": 25.1,
   "error": 0.6
  },
  {
   "product": "C=C1O[C@H](C)[C@H](SC)O1",
   "barrier": 64.9,
   "reaction_energy": 12.2,
   "error": 0.7
  },
  {
   "product": "C=C1OCCC(SC)O1",
   "barrier": 78.5,
   "reaction_energy": 17.2,
   "error": 0.6
  },
  {
   "product": "C=CC(C)=O.CSC=O",
   "barrier": 79.3,
   "reaction_energy": 15.8,
   "error": 0.6
  },
  {
   "product": "CC(=O)OC1CCCS1",
   "barrier": 90.2,
   "reaction_energy": -21.1,
   "error": 0.6
  }
 ]
}
{
 "reactant": "C=CC(CC)OC(=O)CS",
 "reactions_kcal_mol": [
  {
   "product": "CC/C=C\\COC(=O)CS",
   "barrier": 44.3,
   "reaction_energy": 2.0,
   "error": 0.7,
   "type": "[3,3] sigmatropic shift"
  },
  {
   "product": "CCC1CCSCC(=O)O1",
   "barrier": 62.2,
   "reaction_energy": -14.2,
   "error": 2.1
  },
  {
   "product": "C=C=CCC.O=C(O)CS",
   "barrier": 62.3,
   "reaction_energy": 26.9,
   "error": 0.7
  },
  {
   "product": "C/C=C/OC(=O)CS.C=C",
   "barrier": 62.4,
   "reaction_energy": 26.8,
   "error": 0.7,
   "type": "loss of ethylene"
  },
  {
   "product": "C/C=C(/CC)OC(=O)CS",
   "barrier": 68.7,
   "reaction_energy": -2.0,
   "error": 0.7
  },
  {
   "product": "C=C[C@H]1CC[C@@](O)(CS)O1",
   "barrier": 84.8,
   "reaction_energy": 2.0,
   "error": 0.7
  }
 ]
}
{
 "reactant": "C=CC(OC(C)=O)c1cccs1",
 "reactions_kcal_mol": [
  {
   "product": "CC(=O)OC/C=C/c1cccs1",
   "barrier": 41.4,
   "reaction_energy": -3.8,
   "error": 0.8,
   "type": "[3,3] sigmatropic shift"
  },
  {
   "product": "CC(=O)O[C@H]1[C@@H]2C[C@H]3C=C[C@]21S3",
   "barrier": 64.5,
   "reaction_energy": 53.3,
   "error": 0.8
  },
  {
   "product": "C=C1OCCC(c2cccs2)O1",
   "barrier": 78.1,
   "reaction_energy": 17.9,
   "error": 0.8
  },
  {
   "product": "C=C[C@H]1OC(=C)O[C@H]2C=CS[C@H]12",
   "barrier": 85.9,
   "reaction_energy": 43.5,
   "error": 0.8
  },
  {
   "product": "CC(=O)OC1CCc2ccsc21",
   "barrier": 106.5,
   "reaction_energy": -16.2,
   "error": 0.8
  }
 ]
}
{
 "reactant": "C=CC(OC(=O)CS(C)=O)Oc1ccccc1",
 "reactions_kcal_mol": [
  {
   "product": "C/C=C(/OC(=O)CS(C)=O)Oc1ccccc1",
   "barrier": 79.6,
   "reaction_energy": 1.1,
   "error": 2.3
  },
  {
   "product": "CS(=O)CC1(O)CC=C(Oc2ccccc2)O1",
   "barrier": 83.5,
   "reaction_energy": 3.5,
   "error": 1.2
  }
 ]
}
{
 "reactant": "C=CC(CCl)OC(C)=O",
 "reactions_kcal_mol": [
  {
   "product": "CC(=O)OC/C=C/CCl",
   "barrier": 44.0,
   "reaction_energy": 0.2,
   "error": 0.6,
   "type": "[3,3] sigmatropic shift"
  },
  {
   "product": "C=C/C=C\\Cl.CC(=O)O",
   "barrier": 50.8,
   "reaction_energy": 11.1,
   "error": 0.6,
   "type": "loss of acetic acid"
  },
  {
   "product": "C=CC(=C)OC(C)=O.Cl",
   "barrier": 66.6,
   "reaction_energy": 15.8,
   "error": 0.6,
   "type": "loss of hydrogen chloride"
  },
  {
   "product": "C=CC(=O)CCl.CC=O",
   "barrier": 73.5,
   "reaction_energy": 27.1,
   "error": 0.6,
   "type": "loss of acetaldehyde"
  },
  {
   "product": "C=C=CCCl.CC(=O)O",
   "barrier": 83.0,
   "reaction_energy": 25.8,
   "error": 0.7,
   "type": "loss of acetic acid"
  }
 ]
}